Lowest calculated barriers found (gas phase, no zero-point energy; products apart; ±0.6 kcal/mol)

product, reaction energy, barrier (kcal/mol)

Start: CO/C=C(C)/C=C\N
COC/C(C)=C\C=N	1.9	31.2  ([1,5] hydrogen shift)
CO[C@H]1C(C)=C[C@H]1N	11.4	44.4  (ring closure (ring of 4))
COC/C(C)=C/C=N	0.9	62.5  ([1,5] hydrogen shift)
C.COC=C=CC=N	33.7	85.2  (loss of methane)
COC/C(C)=C/[C]N	36.8	104.8  ([1,4] hydrogen shift)